Computed reactions, easiest found (electronic energies, gas phase; machine-learned potential, ±3 kJ/mol)

OCC1C/C1=C1\C=CC=[S+]1
→ [OH2+]CC1C=C1c1cccs1: activation energy 122 kJ/mol, energy change +111 kJ/mol  ([1,4] hydrogen shift)